Computed reactions, easiest found (electronic energies, gas phase; relative to separate molecules; products apart, ions in contact; from a machine-learned potential)

Start: O=NC1=CONPC1O
→ N=P.O=CC(C=O)=NO: activation energy 12 ± 1 kcal/mol, reaction energy -14 ± 1 kcal/mol
→ [NH+]#[PH]C(O)/C(=C\[O-])N=O: activation energy 36 ± 2 kcal/mol, reaction energy +2 ± 2 kcal/mol  (ring opening)

---

Start: C=C(C)COCNC(=C)C
→ C=C(C)C.C=C(C)NC=O: activation energy 51 ± 1 kcal/mol, reaction energy -10 ± 1 kcal/mol
→ C=C(C)CO.C=NC(=C)C: activation energy 63 ± 1 kcal/mol, reaction energy +19 ± 1 kcal/mol
→ C=C(C)COCN=C(C)C: activation energy 67 ± 1 kcal/mol, reaction energy -1 ± 1 kcal/mol  ([1,3] hydrogen shift)
→ C=C(C)N1COCC1(C)C: activation energy 76 ± 1 kcal/mol, reaction energy -9 ± 1 kcal/mol
→ C=C(C)COC[NH2+]C(=C)[CH2-]: activation energy 78 ± 1 kcal/mol, reaction energy +63 ± 1 kcal/mol  ([1,3] hydrogen shift)
→ [CH-]=C(C)[NH2+]COCC(=C)C: activation energy 80 ± 1 kcal/mol, reaction energy +73 ± 1 kcal/mol  ([1,3] hydrogen shift)
→ C=C(C)NC1OCC1(C)C: activation energy 94 ± 1 kcal/mol, reaction energy -3 ± 1 kcal/mol

---

Start: C=C(SC)/C(O)=C/CO
→ C=CC(=O)C(=C)SC.O: activation energy 31 ± 1 kcal/mol, reaction energy +6 ± 1 kcal/mol  (loss of water)
→ C=C(O)C(=C)SC.C=O: activation energy 71 ± 2 kcal/mol, reaction energy +22 ± 1 kcal/mol  (loss of formaldehyde)
→ C=C1S[C@]1(O)[C@@H](C)CO: activation energy 72 ± 1 kcal/mol, reaction energy +5 ± 1 kcal/mol
→ CS/C(C)=C(/O)C1CO1: activation energy 78 ± 1 kcal/mol, reaction energy +11 ± 1 kcal/mol
→ C=C=C(O)C(=C)SC.O: activation energy 80 ± 1 kcal/mol, reaction energy +30 ± 1 kcal/mol  (loss of water)

---

Start: S=C1C2SCON1C2=S
→ O=CSC1C(=S)N=C1S: activation energy 20 ± 2 kcal/mol, reaction energy -60 ± 1 kcal/mol
→ S=CON1C(=S)C=C1S: activation energy 40 ± 1 kcal/mol, reaction energy -8 ± 1 kcal/mol

---

Start: CCC/N=C(/O)C(C)=O
→ CCCNC(=O)C(C)=O: activation energy 32 ± 1 kcal/mol, reaction energy -18 ± 1 kcal/mol  ([1,3] hydrogen shift)
→ CC/C=N/C(O)=C(/C)O: activation energy 42 ± 1 kcal/mol, reaction energy +16 ± 1 kcal/mol  ([1,5] hydrogen shift)
→ CCCN1C(=O)C1(C)O: activation energy 46 ± 1 kcal/mol, reaction energy +24 ± 1 kcal/mol
→ C.CCCN=C=O.[C-]#[O+]: activation energy 69 ± 1 kcal/mol, reaction energy +2 ± 1 kcal/mol
→ C=C(O)/C(O)=N\CCC: activation energy 71 ± 1 kcal/mol, reaction energy +9 ± 1 kcal/mol  ([1,3] hydrogen shift)

---

Start: C=COC(N)(Cl)Br
→ Br.C=COC(=N)Cl: activation energy 20 ± 1 kcal/mol, reaction energy +7 ± 1 kcal/mol  (loss of hydrogen bromide)
→ C=COC(=N)Br.Cl: activation energy 27 ± 1 kcal/mol, reaction energy +6 ± 1 kcal/mol  (loss of hydrogen chloride)
→ CC=O.N=C(Cl)Br: activation energy 43 ± 1 kcal/mol, reaction energy +5 ± 1 kcal/mol  (loss of acetaldehyde)
→ C=CBr.NC(=O)Cl: activation energy 46 ± 1 kcal/mol, reaction energy -13 ± 1 kcal/mol

---

Start: C=C(N)OCN.N=C=C(Br)N=O
→ C=N.N=C(CC(N)=O)/C(Br)=N/O: activation energy 8 ± 1 kcal/mol, reaction energy -53 ± 1 kcal/mol
→ N=C=C(Br)NOCC(=N)OCN: activation energy 31 ± 2 kcal/mol, reaction energy -19 ± 1 kcal/mol  (addition)
→ C=C([NH-])OCN.N=CC(Br)=[N+]=O: activation energy 44 ± 2 kcal/mol, reaction energy +11 ± 2 kcal/mol  (hydrogen transfer between molecules)

---

Start: N=CN1C=C=C1SC1=CC1
→ C#C/C(=N/C=N)SC1=CC1: activation energy 1 ± 1 kcal/mol, reaction energy -67 ± 1 kcal/mol  (ring opening)